Isomers by computed energy, kcal/mol (gas phase, no zero-point energy; best shapes found; from a machine-learned potential, ±0.6 kcal/mol)

CCCC(=O)/C=C(/C)F < CC/C=C(O)/C=C(/C)F < CCCC1=CC(C)(F)O1 < CCCC(O)=C=C(C)F
0.0, 8.7, 20.6, 26.8

CCC/C(N)=N\S < CCCC(=N)NS < CCC/C(N)=[NH+]\[S-] < CC/C=C(\N)N=[SH2] < CC/C=C(\[NH3+])[N-]S
0.0, 2.6, 5.5, 48.2, 52.1

CC(/C=C/Cl)=C\N < CC(C=N)/C=C/Cl < CC([C]N)/C=C/Cl
0.0, 5.7, 40.0

CC(=O)NCN < C/C(O)=N\CN < C=NC(C)(N)O
0.0, 14.4, 20.5

C=C1CCCC1(C)C#N < C[C@@]12CCC[C@]1(C#N)C2 < C=CC(C)(C#N)C(=C)C < CC12CCCC1=CC2=N < C=CCC(=C)C(C)=C=N < C=C1C[C@@H]2C[C@@]1(C)[C]N2 < C#CCCCC(C)=C=N
0.0, 0.8, 18.1, 30.9, 38.8, 42.8, 55.6

COP(=O)([O-])OCCCl < COP1([O-])(O)OCC1Cl < [O-]P1(O)(OCCCl)CO1
0.0, 48.5, 62.9

CCNC(F)=S < NCCC(F)=S < FC1(S)CCN1
0.0, 14.0, 22.9

C[C@@H]1C[C@@H]2CCP1C2 < CC1C=CCCP1C < C=C/C=C\CCPC < C/C=C/CC/C=P\C < C=PCCC/C=C\C
0.0, 12.8, 36.0, 36.3, 40.2

Cc1cnc(C(=O)F)[nH]1 < CC1=NC(C(=O)F)N=C1 < CC1C=NC(C(=O)F)=N1 < C=C=C/N=C(\N)C(=O)F
0.0, 21.1, 25.5, 50.6

CCN(C)[C@@H](F)[C@@H](C=O)OC < CCN(C)/C(F)=C(/CO)OC < CCN(C)[C@@H](F)[C@]1(OC)CO1
0.0, 12.1, 14.8